Easiest reactions found, calculated (gas phase, electronic energies; products apart; closed-shell steps only; from a machine-learned potential)

C#C/C=C(/F)N(C)C(O)SC

| product | reaction energy (kcal/mol) | barrier (kcal/mol) | kind |
|---|---|---|---|
| C#C/C=C(/F)N(C)C=O.CS | -1.4 ± 0.8 | 36.0 ± 0.8 | loss of methanethiol |
| C#C/C=C(/F)NC.CSC=O | 0.6 ± 0.8 | 43.2 ± 0.8 |  |
| C=C=C/C(F)=N\C.CSC=O | -3.9 ± 0.8 | 49.0 ± 0.8 |  |

C=C(/C(=N/S)C(F)=S)C(C)O

| product | reaction energy (kcal/mol) | barrier (kcal/mol) | kind |
|---|---|---|---|
| C=C(C(C)=O)/C(C=S)=N/S.F | 2.8 ± 0.8 | 48.4 ± 2.1 | loss of hydrogen fluoride |
| C=C(/C([NH+]=S)=C(\F)[S-])C(C)O | -1.7 ± 0.8 | 50.6 ± 0.8 | [1,2] hydrogen shift |
| C=C1C(C)OC2(F)S[SH]=NC12 | 10.9 ± 0.8 | 80.5 ± 0.8 |  |

CCC(S)CCN=S

| product | reaction energy (kcal/mol) | barrier (kcal/mol) | kind |
|---|---|---|---|
| CCC1CC[NH+]([S-])S1 | -3.5 ± 2.1 | 17.1 ± 2.1 |  |
| CCC1CCNSS1 | -37.9 ± 2.1 | 26.4 ± 2.1 |  |
| CCC(S)C/C=N/S | -16.6 ± 2.1 | 52.1 ± 2.1 | [1,3] hydrogen shift |
| CC/C=C/CN=S.S | 23.6 ± 2.1 | 70.2 ± 2.1 | loss of hydrogen sulfide |

CN(C)CC/C=C(/O)Cl

| product | reaction energy (kcal/mol) | barrier (kcal/mol) | kind |
|---|---|---|---|
| CN(C)CCC=C=O.Cl | 8.1 ± 0.6 | 46.0 ± 0.6 | loss of hydrogen chloride |
| CN(C)CCCC(=O)Cl | -20.1 ± 0.6 | 56.4 ± 0.6 | [1,3] hydrogen shift |
| CN(CCl)CC/C=C/O | -5.5 ± 0.6 | 60.5 ± 0.7 |  |
| C=C/C=C(/O)Cl.CNC | 16.3 ± 0.6 | 61.8 ± 0.6 | loss of dimethylamine |
| CN(C)CCC#CCl.O | 34.6 ± 0.6 | 85.7 ± 0.6 | loss of water |

CC(C)C(=N)C=N

| product | reaction energy (kcal/mol) | barrier (kcal/mol) | kind |
|---|---|---|---|
| CC(C)C1(N)C=N1 | 26.8 ± 0.5 | 50.6 ± 2.1 |  |
| CC(C)C#N.[CH]N | 47.2 ± 0.5 | 50.7 ± 0.5 |  |
| C#N.CC(C)C=N | 13.4 ± 0.5 | 98.3 ± 2.1 | loss of hydrogen cyanide |

C[C@H]1NC[C@]1(C)P

| product | reaction energy (kcal/mol) | barrier (kcal/mol) | kind |
|---|---|---|---|
| C=CC(C)(P)CN | -5.3 ± 0.5 | 69.3 ± 0.5 |  |
| C/C=C(/C)CNP | -9.6 ± 0.5 | 78.0 ± 0.5 |  |